Isomers by computed energy, kcal/mol (gas phase, no zero-point energy; best shapes found; ±0.5 kcal/mol)

C=C/C(=C\C)CN  0
C=C/C(=C/C)CN  0
C/C=C1/[C@@H](C)[C@@H]1N  17